Loss of water, calculated barrier and reaction energy (gas phase, electronic energies; products apart, ions in contact; closed-shell steps only; from a machine-learned potential, ±3 kJ/mol)

barrier, reaction energy in kJ/mol
C=CC(O)(CN)NC | C=C=C(CN)NC.O | 230 | +117
C/C(=C\PO)C(C)(C)C=S | C=C(C=P)C(C)(C)C=S.O | 239 | +124
OC1CN=COC1 | C1=CN=COC1.O | 296 | +54
CCC(O)C(=O)SC | C/C=C/C(=O)SC.O | 313 | +48
C/C(=N\CO)OC(C)(O)F | C=C(F)O/C(C)=N/CO.O | 362 | +147
CO[C@H](C/C=C/Cl)[C@@](C)(O)F | CO/C(C/C=C/Cl)=C(/C)F.O | 347 | +101
CCC1=CNC(O)CC1 | CCC1=CN=CCC1.O | 230 | +59
C=CC(O)(F)S | C=CC(F)=S.O | 180 | +37
C[C@]1(O)CC[C@@](C)(F)C1 | CC1=CCC(C)(F)C1.O | 286 | +56
CO[C@H](C/C=C/Cl)[C@@](C)(O)F | C=C(F)C(C/C=C/Cl)OC.O | 330 | +100
C=C(N)CC(=O)O | C=C1CC(=O)N1.O | 293 | +108
O=C(F)[C@H]1CCC[C@@H]1O | O.O=C(F)C1=CCCC1 | 247 | +40
C[S+](O)C/C=N\O | C=[S+]C/C=N\O.O | 267 | +46
CN(N)C(O)(OCO)C(=N)O | CN(N)C(O)(C#N)OCO.O | 255 | +40
C=CC(O)(CN)NC | C=C/C(CN)=N/C.O | 209 | +59